Calculated reactions (gas phase, no zero-point energy; relative to separate molecules; closed-shell steps only; machine-learned potential)

CC1=C[C@H]1[C@H:1]([NH2:2])[OH:3]>>CC1=CC1[CH:1]=[O:3].[NH3:2]
broken C1–N2, O3–H4; formed N2–H4
Ea = 1.83 ± 0.02 eV

CC1=C[C@H]1[C@H:1]([NH2:2])[OH:3]>>CC1=CC1[CH:1]=[NH:2].[OH2:3]
broken C1–O3, N2–H4; formed O3–H4
Ea = 2.12 ± 0.02 eV

CC1=C[C@H:1]1[C@H:2](N)[OH:3]>>CC1=C[CH2:1]1.N[CH:2]=[O:3]
broken C1–C2, O3–H4; formed C1–H4
Ea = 3.40 ± 0.02 eV

* * *

F[C@H:1]1N[C@:2]1(F)CBr>>F/[CH:1]=[NH+]/[C-:2](F)CBr
broken C1–C2
Ea = 2.39 ± 0.09 eV

F[C@@]1(CBr)[C@@H:2]([F:1])[NH:3]1>>FC1(CBr)[CH:2]=[N:3]1.[FH:1]
broken F1–C2, N3–H4; formed F1–H4
Ea = 2.70 ± 0.02 eV

* * *

C1=C[N:1](C2CCC2)[CH2:2]C=C1>>C(/C=C\C=[N:1]\C1CCC1)=[CH2:2]
broken N1–C2
Ea = 1.47 ± 0.03 eV

C1=C[CH2:2]N(C2CCC2)C=[CH:1]1>>C1=C[CH-:2][N+](C2CCC2)=C[CH2:1]1
broken C2–H3; formed C1–H3
Ea = 2.08 ± 0.03 eV

C1=C[N:2]([CH:3]2CCC2)C[CH:1]=C1>>C1=C[CH:1]([CH:3]2CCC2)C[N:2]=C1
broken N2–C3; formed C1–C3
Ea = 2.66 ± 0.03 eV

C1=[CH:1][CH2:3]N(C2CCC2)[CH:2]=C1>>C1=C[C@@H:2]2N(C3CCC3)[C@@H:3]2[CH2:1]1
broken C3–H4; formed C1–H4, C2–C3
Ea = 3.15 ± 0.03 eV

* * *

CP(Br)[C:3](C(=[CH2:1])[OH:2])=[O:4]>>CP(Br)[C:3]1([OH:4])C(=[O:2])[CH2:1]1
broken O2–H5; formed C1–C3, O4–H5
Ea = 1.83 ± 0.02 eV

CP(Br)C(C(O)=[CH2:1])=[O:2]>>CP(Br)C1=C(O)[CH2:1][O:2]1
formed C1–O2
Ea = 2.75 ± 0.02 eV

CP(Br)C(=O)C(=[CH2:1])[OH:2]>>CP(Br)C(=O)C([CH3:1])=[O:2]
broken O2–H3; formed C1–H3
Ea = 2.88 ± 0.02 eV

CP(Br)C(=O)[C:2](=[CH2:1])[OH:3]>>CP(Br)C(=O)[C:2]#[CH:1].[OH2:3]
broken C1–H4, C2–O3; formed O3–H4
Ea = 3.65 ± 0.03 eV

* * *

C=NC1=C(N)[CH:1]1[Cl:2]>>C=NC1=[CH:1]C1=[NH2+].[Cl-:2]
broken C1–Cl2
Ea = 0.81 ± 0.02 eV

NC1=C(N=[CH2:1])[CH:2]1[Cl:3]>>NC1=[CH:2]C/1=N\[CH2:1][Cl:3]
broken C2–Cl3; formed C1–Cl3
Ea = 0.92 ± 0.02 eV

ClC1C(N=[CH2:1])=C1[NH2:2]>>ClC1C(=[NH:2])/C1=N\[CH3:1]
broken N2–H3; formed C1–H3
Ea = 2.07 ± 0.02 eV

NC1=C(N=[CH2:1])[CH:2]1Cl>>NC1=[C:2](Cl)C/1=N\[CH3:1]
broken C2–H3; formed C1–H3
Ea = 3.70 ± 0.02 eV

* * *

C1CC2[O:2][N:3]2S1.CC(S)C[CH:1]=S>>C1CC([OH:2])[N-:3]S1.CC(S)C[C:1]#[S+]
broken C1–H4, O2–N3; formed H4–O2
Ea = 0.82 ± 0.09 eV